Calculated reaction path (gas phase, electronic energies; ±3 kJ/mol)

FC/C(=N/Cl)C1=CCC1 → C=CC(=C)/C(CF)=N\Cl (ring opening)

16
reactant, positions in Å
F 0.275 -2.557 -0.800
C 0.529 -1.499 -1.655
C 0.951 -0.283 -0.868
N 2.098 0.163 -1.239
Cl 2.647 1.598 -0.445
C 0.023 0.213 0.132
C -1.191 -0.258 0.488
C -1.420 0.805 1.533
C -0.012 1.352 1.139
H 1.325 -1.782 -2.338
H -0.389 -1.291 -2.205
H -1.777 -1.105 0.162
H -1.498 0.437 2.555
H -2.247 1.483 1.331
H 0.737 1.291 1.925
H -0.005 2.352 0.713

16
transition state, 151 kJ/mol above the reactant
F 0.353 -2.462 -0.862
C 0.393 -1.353 -1.694
C 0.895 -0.147 -0.934
N 1.943 0.349 -1.495
Cl 2.587 1.785 -0.787
C 0.143 0.230 0.253
C -1.036 -0.368 0.677
C -1.684 0.613 1.459
C 0.350 1.264 1.229
H 1.064 -1.563 -2.521
H -0.619 -1.178 -2.058
H -1.339 -1.401 0.571
H -2.297 0.369 2.322
H -1.878 1.577 1.014
H 0.448 0.955 2.257
H 0.726 2.250 0.998

16
product, -11 kJ/mol relative to the reactant
F 0.776 -2.383 -0.329
C 0.584 -1.501 -1.376
C 0.798 -0.083 -0.907
N 1.442 0.617 -1.766
Cl 1.605 2.305 -1.432
C 0.211 0.303 0.395
C -1.201 -0.060 0.620
C -2.081 0.766 1.189
C 0.960 0.890 1.336
H 1.281 -1.732 -2.175
H -0.441 -1.626 -1.731
H -1.519 -1.045 0.299
H -3.101 0.458 1.365
H -1.797 1.768 1.478
H 0.546 1.085 2.315
H 1.989 1.156 1.151

Bond lengths, start to saddle to product (Å; atoms in order): C8–C9 1.56, 2.15, 3.05